Calculated reactions, lowest barriers found (gas phase, no zero-point energy; reactants and products apart; closed-shell steps only; machine-learned potential)

reaction, barrier, reaction energy (kcal/mol)
CC(O)C1=CCCNN1>>C=CC1=CCCNN1.O,68.9 ± 0.6,13.1 ± 0.6
CC(O)C1=CCCNN1>>C=C[C@H](NN=C)[C@@H](C)O,76.4 ± 0.7,15.4 ± 0.6
CC(O)C1=CCCNN1>>CC(O)/C(N)=C/CC=N,84.7 ± 0.7,-15.8 ± 0.7
CC(O)C1=CCCNN1>>C/C=C1\C=CCNN1.O,87.7 ± 0.6,12.0 ± 0.6
CC(O)C1=CCCNN1>>C=C[C-](/[NH+]=N\C)C(C)O,96.4 ± 0.6,32.1 ± 0.7
C#CSSNC.CC(=C=N)CO>>CNSS/C=C/C(C)(C#N)CO,16.0 ± 0.8,-66.0 ± 0.8
C#CSSNC.CC(=C=N)CO>>C=C(OCC(C)=C=N)SSNC,49.6 ± 0.8,-33.2 ± 0.8
C=C=C(O)CP.NOC(O)O>>NOC(O)OC/C=C(\O)CP,55.7 ± 0.8,-29.3 ± 0.8
CC1(C)CNCCO1>>C=C(C)CNCCO,69.0 ± 0.6,14.1 ± 0.6
CC1(C)CNCCO1>>CC1(C)C[NH2+]C[CH-]O1,76.5 ± 0.6,72.4 ± 0.6
CC1(C)CNCCO1>>CC(C)=CNCCO,80.5 ± 0.6,9.7 ± 0.6
CC1(C)CNCCO1>>C=CNCC(C)(C)O,85.7 ± 0.6,5.0 ± 0.6
CC1(C)CNCCO1>>CC(C)CNCC=O,89.0 ± 2.1,5.3 ± 0.6